Computed barriers for different R in [R]C#C with hydrogen fluoride (addition) (gas phase, no zero-point energy; relative to separate molecules; lowest routes found; machine-learned potential, ±0.4 kcal/mol)

R = ethyl: C#CCC.F → C=C(F)CC

barrier relative to R = H, reaction energy (kcal/mol)
fluoro: -7.2, -46.5
ethyl: -5.1, -27.6
4-aminophenyl: -4.1, -26.4
oxiranyl: -2.7, -28.6
4-pyridyl: -1.5, -26.6
H: 0.0, -26.7
methoxycarbonyl: +1.1, -29.4
(R = H: 51.2 kcal/mol)